Calculated reaction energies (gas phase, no zero-point energy; reactants and products apart)

CN1NC1[CH:1]=[O:2].CO[PH2:3] → CO[PH:3][O:2][CH2:1]C1NN1C (addition): broken P3–H4; formed C1–H4, O2–P3; ΔE -34.4 ± 0.6 kcal/mol

CO[C@H]1C[C@H:1]([SH:2])[O:3]1 → COC(C[CH:1]=[S:2])[OH:3] (rearrangement): broken C1–O3, S2–H4; formed O3–H4; ΔE -7.6 ± 0.5 kcal/mol

CO[C@H:1]1[CH2:2][C@H:3](S)[O:4]1 → CO[CH:1]=[CH2:2].S[CH:3]=[O:4] (retro-[2+2] cycloaddition): broken C1–O4, C2–C3; ΔE +5.9 ± 0.5 kcal/mol

CO[C@H:1]1[CH2:2][C@H:3](S)[O:4]1 → CO[CH:1]=[O:4].S[CH:3]=[CH2:2] (retro-[2+2] cycloaddition): broken C1–C2, C3–O4; ΔE -5.8 ± 0.5 kcal/mol

CO[C@@H]1O[C@@H:2]([SH:3])[CH2:1]1 → COC(O[CH:2]=[S:3])[CH3:1] (rearrangement): broken C1–C2, S3–H4; formed C1–H4; ΔE -12.8 ± 0.5 kcal/mol

S[C@H]1C[C@H:3]([O:2][CH3:1])[O:4]1 → SC(C[CH:3]=[O:2])[O:4][CH3:1] (rearrangement): broken C1–O2, C3–O4; formed C1–O4; ΔE -10.5 ± 0.5 kcal/mol

CO[C@H]1[CH2:1][C@H:2](S)[O:3]1 → COC(/[CH:1]=[CH:2]/S)[OH:3] (rearrangement): broken C1–H4, C2–O3; formed O3–H4; ΔE -6.8 ± 0.5 kcal/mol

ClC[N:2](C#[N:1])[CH2:3][OH:4] → ClC[N:2]=C=[NH:1].[CH2:3]=[O:4] (loss of formaldehyde): broken N2–C3, O4–H5; formed N1–H5; ΔE +22.3 ± 0.5 kcal/mol

N#C[N:1](CCl)[CH2:2][OH:3] → N#C[NH:1]CCl.[CH2:2]=[O:3] (loss of formaldehyde): broken N1–C2, O3–H4; formed N1–H4; ΔE +18.4 ± 0.5 kcal/mol

OCN(C#[N:1])[CH2:2]Cl → OC/[N+]([C-]=[NH:1])=[CH:2]\Cl ([1,4] hydrogen shift): broken C2–H3; formed N1–H3; ΔE +60.6 ± 0.5 kcal/mol

S=N[C:1]1=C2OOC2=N[CH2:2]1 → [S-]N=[C:1]=C1O[O+]=C1N=[CH2:2] (ring opening): broken C1–C2; ΔE -15.1 ± 2.1 kcal/mol